[1,5] hydrogen shift, calculated barrier (gas phase, no zero-point energy; closed-shell steps only; ±2 kJ/mol)

(barrier; kJ/mol)
CN/C(C#N)=C/CB(C)O>>CNC(=C=N)/C=C\B(C)O  250
C/C(CO)=C(\N)C=O>>C=C(CO)/C(N)=C\O  291
CCC1=NC(N)C=C1>>CCC1=CCC(N)=N1  113
CC(C)=C1NCC1=O>>C=C(C)C1=C(O)CN1  195
C=C(C)/C=C(\C)NNC>>C=C(C=C(C)C)NNC  157
COC/C=C(/S)C#CCF>>COCCC(S)=C=C=CF  296
C#C/N=C(C=S)/C=C\C>>C=C=NC(=C=S)/C=C\C  204
CCC(=O)C(=C=CF)OC>>CC/C(O)=C(/C#CF)OC  221
C/C(O)=N/C(=C=C(F)Br)CO>>CC(=O)/N=C(\C=C(/F)Br)CO  51
O=C=C1N=C(F)[SiH2]O1>>O=Cc1nc(F)[siH]o1  219
CN/C=N\C(C)=S>>C/N=C\N=C(\C)S  174
COC/C=C(/S)C#CCF>>CO/C=C/C(S)=C=CCF  182
C/C=C(\C)C(=O)C=S>>C=C/C(C)=C(/O)C=S  334
C#C/C(S)=C(\N)C(=O)CS>>C#CC(=S)/C(N)=C(\O)CS  24
CC1=NCCC(Cl)=C1Cl>>CC1=C(Cl)C(Cl)CC=N1  198
C/C(C=O)=C/N>>C/C(C=N)=C/O  41
C=C1CCCC=C=N1>>CC1=NC#CCCC1  335
C/N=C1\C=CC1OC>>CNC1=CC=C1OC  363
O=C(Br)C1=CCC=C1>>O=C(Br)C1=CC=CC1  108
CC#C[C@@]12C[C@@H]1CN2>>C=C=[C-][C@@]12C[C@@H]1C[NH2+]2  247
C/C=C/N(C)C(C)S>>CC/C=[N+](/C)C(C)[S-]  107
CC/C(C#CCS)=N/C>>CCC(=C=C=CS)NC  323
C/N=C(\O)N=C(O)O>>CN/C(O)=N\C(=O)O  2